Isomers by computed energy, kcal/mol (electronic energies, gas phase; best shapes found; machine-learned potential, ±0.6 kcal/mol)

CCC1=N[SH+][BH2-]C1 < CCC1=C[BH2-][SH+]N1 < CC[N+]#CC[BH2-]S < C/C=C1\C[BH2-][SH+]N1 < CCC1C[BH-]=[SH]#[N+]1
0.0, 8.6, 9.5, 10.3, 32.4

CCPC1CCC(=O)OC1 < C[C@H]1P[C@H](CO)CCC1=O < C[C@H]1P[C@H]2CC[C@]1(O)[C@H]2O < C[C@H]1P2[C@H](CO)CC[C@@]12O
0.0, 3.0, 3.5, 19.3

CC1=C2CBCC2(N=O)C1 < C=C1C[C@]2(N=O)CBC[C@@H]12 < BCC1(N=O)CC(=C)C1=C
0.0, 13.8, 19.6

C[C@@]12C[C@@H](C1)[C@H](F)C2=S < CC1=C[C@@H]([C@H](F)C=S)C1 < CC1=C[C@H]([C@H](F)C=S)C1 < C[C@@]12C[C@@H](C1)C(F)=C2S
0.0, 18.0, 18.3, 19.0